Calculated reactions, lowest barriers found (gas phase, electronic energies; products apart; closed-shell steps only; from a machine-learned potential, ±0.4 kcal/mol)

Start: C=C=C1CCC(C(=O)O)C1

| product | reaction energy (kcal/mol) | barrier (kcal/mol) | kind |
|---|---|---|---|
| C=C=C1CCCC1.O=C=O | -3.8 | 77.6 | loss of carbon dioxide |
| C=C=C1CCC(=C(O)O)C1 | 26.0 | 78.9 | [1,3] hydrogen shift |
| C=C=C1CCC(=C=O)C1.O | 39.7 | 81.0 | loss of water |
| C=C1O[C@H](O)[C@H]2C=C1CC2 | 56.2 | 112.1 |  |